Addition, calculated barrier and reaction energy (electronic energies, gas phase; relative to separate molecules; closed-shell steps only; from a machine-learned potential)

(barrier, reaction energy; kcal/mol)
C=P.CSC(=O)CCC(=O)O | CS/C(=C/CC(=O)O)OCP | 39.5 ± 0.8 | 7.1 ± 0.8
CO.CSC(=O)CO | COC(O)(CO)SC | 37.6 ± 0.6 | -4.2 ± 0.6
C=CC=C.CC#CCC(=O)SC | CC#CCC(=O)SCC/C=C\C | 47.9 ± 2.2 | -20.6 ± 0.8
CSC(=O)C[SiH3].c1ccncc1 | CSC(=O)C[SiH2]C1C=CCC=N1 | 41.2 ± 0.9 | 0.8 ± 0.9
CS.CSC(=O)C[SiH3] | CSC(O)(C[SiH3])CS | 78.5 ± 0.6 | -2.2 ± 0.6
CSC(=O)COC(F)(F)F.P | CSC(O)(P)COC(F)(F)F | 52.7 ± 0.8 | -3.7 ± 0.8
C=CN(C)C.CSC(=O)CCl | CS/C(=C\Cl)OC(C)N(C)C | 27.5 ± 0.8 | 3.6 ± 0.8
CSC(C)=O.O=[O+][O-] | CSC(=O)COOO | 29.1 ± 2.1 | -38.1 ± 0.6
CSC(=O)Cc1ccco1.S | CSC(=O)C[C@H]1OC=C[C@@H]1S | 45.5 ± 0.8 | -3.0 ± 0.8
CCO.CSC(=O)CCC(C)=O | CCOC(O)(CCC(C)=O)SC | 41.9 ± 0.8 | 1.1 ± 0.8
C=[N+]=[N-].CSC(=O)CC(F)F | C/[S+]=C(/CC(F)F)OCN=[N-] | 48.0 ± 2.2 | 41.0 ± 2.2
C=C(C)CC(=O)SC.[N-]=[N+]=N | CSC(=O)CC(C)CN=[N+]=[N-] | 30.7 ± 0.8 | -17.9 ± 0.8
C=C/C=C/OC.CSC(=O)CCC#N | C/C=C\[C@H](OC)[C@H](CC#N)C(=O)SC | 43.3 ± 1.0 | -17.1 ± 1.0
C=CCC(=O)SC.c1cc[nH]c1 | CSC(=O)CC(C)n1cccc1 | 63.9 ± 0.9 | -24.0 ± 0.8
C=P.CSC(=O)CCO | CPOCCC(=O)SC | 28.2 ± 0.6 | -34.4 ± 0.6
C=COC.CSC(=O)CS(C)=O | COCCCSC(=O)CS(C)=O | 93.7 ± 0.9 | -20.5 ± 0.8
C/C(S)=N/CO.CO/N=C/CBr | CONC(CBr)N(CO)C(C)=S | 26.8 ± 0.8 | -20.4 ± 0.8
CSC(=O)CC#N.F | CSC(=O)CC(=N)F | 47.5 ± 0.6 | -4.7 ± 0.6
C=NC/C=N/O.CN/C=C\S | C=NC[C@H](N=O)[C@@H](CS)NC | 31.2 ± 0.8 | -3.1 ± 0.8
CSC(C)=O.O=CO | CSC(C)(O)OC=O | 15.7 ± 0.6 | 2.3 ± 0.6
CSC(=O)Cc1ccncc1.N | CSC(=O)C[C@H]1C=CN=C[C@@H]1N | 69.9 ± 0.8 | 19.0 ± 0.9
C#N.COC(=O)CC(=O)SC | CO/C(=C\C(=O)SC)OC=N | 43.5 ± 0.8 | 18.0 ± 0.8
CSC(C)=O.Oc1ccccc1 | CS[C@](C)(O)[C@@H]1C=CC=CC1=O | 31.4 ± 0.8 | 14.2 ± 0.8
C1=CCC=C1.CSC(=O)CC#N | N#CCC(=O)SCC1C=CCC1 | 50.2 ± 0.9 | -19.8 ± 0.8
COC(=O)CC(=O)SC.NN | COC(O)(CC(=O)SC)NN | 39.0 ± 0.8 | -5.9 ± 0.8